Lowest calculated barriers found (electronic energies, gas phase; relative to separate molecules; products apart, ions in contact; machine-learned potential)

**CCO.O=C1C=C([SiH3])C(=O)O1**

| product | barrier (kJ/mol) | reaction energy (kJ/mol) |
|---|---|---|
| CCO[SiH3].O=C1C=CC(=O)O1 | 132 ± 3 | -83 ± 3 |
| CCOC1(O)OC(=O)C=C1[SiH3] | 164 ± 3 | -31 ± 3 |
| CCOC1([SiH3])CC(=O)OC1=O | 196 ± 3 | -35 ± 3 |

**N#CCC1=CC(=O)OC1=O.c1ccncc1**

| product | barrier (kJ/mol) | reaction energy (kJ/mol) |
|---|---|---|
| N#C/C=C1\C=C([O-])OC1=O.c1cc[nH+]cc1 | 61 ± 5 | 48 ± 5 |

**C#C/N=C(/C)S**

| product | barrier (kJ/mol) | reaction energy (kJ/mol) |
|---|---|---|
| C=C=NC(C)=S | 88 ± 2 | -34 ± 2 |
| C#CNC(=C)S | 288 ± 2 | 52 ± 2 |

**O=C1C=C(CF)C(=O)O1.c1ccncc1**

| product | barrier (kJ/mol) | reaction energy (kJ/mol) |
|---|---|---|
| O=C1OC(=O)[C@]2(CF)[C@@H]3C=C[C@@H](C=N3)[C@H]12 | 108 ± 5 | -29 ± 4 |
| O=C1OC(=O)[C@@H]([C@@H]2C=CC=NC2)/C1=C\F | 216 ± 4 | 42 ± 4 |
| O=C1OC(=O)[C@@H]([C@H]2C=NC=CC2)/C1=C\F | 220 ± 4 | 43 ± 4 |